Computed activation energies (electronic energies, gas phase; relative to separate molecules; closed-shell steps only; machine-learned potential)

From C#CC([SiH3])N(C)/C=C/N

| product | barrier (kJ/mol) |
|---|---|
| C/N=C\C(N)C=C=C[SiH3] | 141 ± 3 |
| C=C=C[SiH3].C=N/C=C/N | 203 ± 3 |
| C=C=C[SiH3].CN=C=CN | 258 ± 3 |
| CN1CC(N)C=C=C1[SiH3] | 260 ± 3 |

From CO[C@H]1OON2C[C@@H]12

| product | barrier (kJ/mol) |
|---|---|
| COC=O.[O-][N+]1=CC1 | 79 ± 9 |

From C1=C2SC2=NO1.CNC#CNN

| product | barrier (kJ/mol) |
|---|---|
| C[NH+]1[C-]=C(NN)Sc2conc21 | 34 ± 4 |

From CC/C(CC(C)N)=N\C

| product | barrier (kJ/mol) |
|---|---|
| CC[C@]1(NC)C[C@H](C)N1 | 251 ± 3 |
| CC/C(=C/C(C)N)NC | 280 ± 3 |
| C=C(CC)N(C)C(C)N | 325 ± 3 |
| C.CC/C(CC=N)=N\C | 370 ± 9 |
| CC/C(C)=N\C.CC=N | 430 ± 3 |
| C/N=C1/CC(C)N1.CC | 432 ± 3 |

From C=C(C)C(F)=C(C)C

| product | barrier (kJ/mol) |
|---|---|
| CC1=C(F)C(C)(C)C1 | 184 ± 2 |
| C=C(C)[C@]1(F)C[C@@H]1C | 311 ± 2 |
| C.C=C=C(F)C(=C)C | 403 ± 2 |

From CP(S)C1C2=C1N2

| product | barrier (kJ/mol) |
|---|---|
| CP1(S)=C2C(=N)C21 | 7 ± 2 |

From COC/C(=C/ON)CPC

| product | barrier (kJ/mol) |
|---|---|
| COCC(N)(C=O)CPC | 137 ± 9 |

From OC1=C(CS)CC1

| product | barrier (kJ/mol) |
|---|---|
| C=C1CCC1=O.S | 157 ± 2 |
| C=C(O)C(=C)CS | 164 ± 2 |
| C=C1CC=C1O.S | 257 ± 2 |
| O=C1CCC1CS | 287 ± 2 |
| CCC(=C=O)CS | 320 ± 2 |

From CCPC(C#N)C=O

| product | barrier (kJ/mol) |
|---|---|
| CC=P.N#C/C=C/O | 184 ± 2 |
| C=O.CC/P=C/C#N | 234 ± 2 |
| CCP/C(C#N)=C\O | 254 ± 2 |
| CCP1C(=N)C1C=O | 336 ± 2 |
| [C-]#[N+][PH](=CC=O)CC | 354 ± 2 |

From C=NCC(=C=CC)CN=C

| product | barrier (kJ/mol) |
|---|---|
| C#N.C=NCC(=C)/C=C\C | 178 ± 3 |
| C#N.C=NCC(=C)/C=C/C | 179 ± 3 |
| C=NCC1=C(CC)C1N=C | 319 ± 9 |

From C#C/C=C(\F)Br

| product | barrier (kJ/mol) |
|---|---|
| Br.C#CC#CF | 363 ± 2 |
| F/C=C1C=C/1Br | 393 ± 2 |

From CSC1=C(F)C1SC

| product | barrier (kJ/mol) |
|---|---|
| CS[C]/C(F)=C/SC | 44 ± 2 |
| C=S.CSC1=CC1F | 157 ± 2 |
| C=S.CSC1C=C1F | 181 ± 2 |
| CSC1=CC1(F)SC | 199 ± 2 |